Isomers by computed energy, kcal/mol (gas phase, no zero-point energy; best shapes found; from a machine-learned potential, ±0.5 kcal/mol)

| isomer | energy |
|---|---|
| O=C(O)CC(=S)OCc1cccs1 | 0.0 |
| C=C1SC=CC1SC(=O)CC(=O)O | 6.7 |
| O=C(O)/C=C1\OC[C@@H]2SC=C[C@H]2S1 | 19.9 |
| OC1(O)CC(=S)OC=C2SC=CC21 | 26.9 |
| OC1=CC(=S)OCC2(CC=CS2)O1 | 33.4 |
| O=C(O)CC(=S)OCC=C=CC=S | 50.2 |

| isomer | energy |
|---|---|
| NC(CO)C(=O)Br | 0.0 |
| NC(Br)C(=O)CO | 2.5 |
| NC(Br)/C(O)=C\O | 14.2 |
| N/C(Br)=C(/O)CO | 14.2 |
| N[C@@H](Br)[C@@]1(O)CO1 | 20.4 |
| N[C@@]1(CO)O[C@@H]1Br | 25.7 |

| isomer | energy |
|---|---|
| C=CCSC(C)=O | 0.0 |
| C=C1OCC(C)S1 | 6.6 |
| CC1(S)C=CCO1 | 9.3 |
| C=CCOC(C)=S | 13.1 |
| C[C@@]12OC[C@@H]1CS2 | 24.4 |

| isomer | energy |
|---|---|
| CCC(C)(CNC)C(=N)N | 0.0 |
| CCC(C)/C(N)=N/CNC | 4.5 |
| CC/C(C)=C(\N)NCNC | 15.0 |
| CC/C(C)=C(\[NH-])[NH2+]CNC | 54.0 |